Calculated relative energies of isomers, kJ/mol (gas phase, no zero-point energy; best shapes found; from a machine-learned potential, ±3 kJ/mol)

| isomer | energy |
|---|---|
| CPC1=C(C)CCSN1C | 0 |
| C/N=C(PC)/C(C)=C\CS | 24 |
| C=C(CCS)/C(=N/C)PC | 28 |
| C=C/C(C)=C(/PC)N(C)S | 91 |

| isomer | energy |
|---|---|
| C/C(=C/C(C)[SiH2]P)CS | 0 |
| C[C@H](CS)[C@@H]1P[C@@]1(C)[SiH3] | 32 |
| C[C@]1(C[C@](C)([SiH3])P)CS1 | 52 |
| C[C@]1(C[C@@](C)([SiH3])P)CS1 | 52 |
| C/C(=C/C(C)([SiH3])P)CS | 58 |
| C[C@H](CS)[C@@H]1[SiH2][C@]1(C)P | 88 |